Lowest calculated barriers found (gas phase, no zero-point energy; relative to separate molecules; products apart, ions in contact; closed-shell steps only)

C[C@@]1(O)[C@H](CN)[C@H]1N=O
  C/C(O)=C(\C=N/O)CN   ΔE = -91 ± 3 kJ/mol, barrier 101 ± 3 kJ/mol
  CC(=O)C(/C=N/O)CN   ΔE = -129 ± 3 kJ/mol, barrier 154 ± 3 kJ/mol
  C=C(O)C(/C=N/O)CN   ΔE = -79 ± 3 kJ/mol, barrier 169 ± 3 kJ/mol
  C[C@]1(O)/C(=N\O)[C@H]1CN   ΔE = 14 ± 3 kJ/mol, barrier 264 ± 3 kJ/mol  ([1,3] hydrogen shift)

C#C[C@@]1(Br)C[C@@H](C(=C)O)C1=N
  C#C[C@@]1(Br)C[C@H]2C(=O)C[C@]21N   ΔE = -11 ± 3 kJ/mol, barrier 147 ± 3 kJ/mol
  C=C=C(Br)CC(C#N)C(=C)O   ΔE = -82 ± 3 kJ/mol, barrier 153 ± 3 kJ/mol
  C#C[C@@]1(Br)C[C@@H](C(C)=O)C1=N   ΔE = -46 ± 3 kJ/mol, barrier 256 ± 3 kJ/mol  ([1,3] hydrogen shift)
  C#C[C@@H](Br)C[C@H](C#N)C(=C)O   ΔE = -74 ± 3 kJ/mol, barrier 325 ± 3 kJ/mol
  C#CC(Br)(C#N)CCC(=C)O   ΔE = -46 ± 3 kJ/mol, barrier 349 ± 3 kJ/mol

CSN=C=C=S.C[SiH](S)N=O
  C/[S+]=N/C=C=S.C[SiH]=S.[N-]=O   ΔE = 18 ± 9 kJ/mol, barrier 58 ± 9 kJ/mol
  CS/N=C(\C(=S)S)[SiH](C)N=O   ΔE = -116 ± 9 kJ/mol, barrier 80 ± 9 kJ/mol

CSNOCC1=C(C)C1
  C=C1CC1C.CSN=O   ΔE = -14 ± 3 kJ/mol, barrier 164 ± 3 kJ/mol
  COCC1=C(C)C1.N=S   ΔE = 42 ± 9 kJ/mol, barrier 305 ± 9 kJ/mol

C=CC(O)(P)CSNN
  C=CC(=P)CSNN.O   ΔE = 39 ± 3 kJ/mol, barrier 209 ± 3 kJ/mol  (loss of water)
  C[C@@H]1P[C@@]1(O)CSNN   ΔE = -17 ± 3 kJ/mol, barrier 254 ± 9 kJ/mol
  C=C=C(P)CSNN.O   ΔE = 100 ± 3 kJ/mol, barrier 316 ± 3 kJ/mol  (loss of water)
  C=CC(=O)CSNN.P   ΔE = 44 ± 3 kJ/mol, barrier 322 ± 3 kJ/mol
  C[C@@H]1N(N)SC[C@@]1(O)P   ΔE = -63 ± 3 kJ/mol, barrier 323 ± 3 kJ/mol
  C=C.NNSCC(=O)P   ΔE = 56 ± 3 kJ/mol, barrier 366 ± 3 kJ/mol  (loss of ethylene)
  C=CC(=O)P.CSNN   ΔE = 55 ± 3 kJ/mol, barrier 396 ± 3 kJ/mol

CNC1(C(C)=N)NO1
  CN/C(=[NH+]\[O-])C(C)=N   ΔE = -39 ± 2 kJ/mol, barrier 141 ± 2 kJ/mol  (ring opening)
  C/N=C(/ON)C(C)=N   ΔE = -28 ± 2 kJ/mol, barrier 200 ± 2 kJ/mol
  CN/C(=N/O)C(C)=N   ΔE = -68 ± 2 kJ/mol, barrier 226 ± 3 kJ/mol
  CN1[C@@](C)(N)[C@@]12NO2   ΔE = 113 ± 2 kJ/mol, barrier 325 ± 3 kJ/mol
  CN[C@@]12ON1[C@]2(C)N   ΔE = 85 ± 2 kJ/mol, barrier 326 ± 9 kJ/mol